Computed reactant, transition state and product (electronic energies, gas phase; ±0.02 eV)

C=C=C(CO)CSN → C=O.CC#CCSN (loss of formaldehyde)

Reactant (Å):
C 1.919 1.944 1.409
C 1.153 1.027 0.874
C 0.409 0.111 0.309
C 0.641 -0.307 -1.123
O 1.835 0.184 -1.683
C -0.723 -0.543 1.052
S -2.368 -0.241 0.355
N -2.415 -1.461 -0.840
H 1.662 2.993 1.344
H 2.823 1.676 1.939
H 0.684 -1.395 -1.176
H -0.226 0.009 -1.714
H 1.975 1.077 -1.357
H -0.598 -1.626 1.078
H -0.765 -0.172 2.074
H -3.169 -2.107 -0.654
H -2.535 -1.062 -1.761

Transition state (Å), 1.87 eV above it:
C 2.183 1.756 0.671
C 1.067 1.028 1.065
C 0.191 0.191 0.748
C 0.625 -0.127 -1.070
O 1.667 0.482 -1.505
C -0.962 -0.598 1.226
S -2.507 -0.353 0.311
N -2.323 -1.529 -0.910
H 2.059 2.831 0.576
H 3.135 1.462 1.104
H 0.691 -1.211 -0.929
H -0.350 0.228 -1.423
H 2.128 1.259 -0.483
H -0.747 -1.664 1.179
H -1.183 -0.334 2.259
H -3.069 -2.207 -0.865
H -2.300 -1.107 -1.827

Product (Å), at 0.56 eV:
C 2.008 1.767 0.323
C 0.918 0.923 0.802
C 0.029 0.207 1.195
C 0.974 -0.956 -1.654
O 2.131 -0.765 -1.939
C -1.042 -0.661 1.661
S -2.661 -0.278 0.950
N -2.344 -0.613 -0.693
H 1.649 2.769 0.098
H 2.789 1.846 1.078
H 0.653 -1.836 -1.078
H 0.176 -0.266 -1.955
H 2.446 1.342 -0.579
H -0.812 -1.707 1.459
H -1.187 -0.554 2.738
H -2.964 -1.334 -1.032
H -2.459 0.220 -1.251

Bond lengths, start to saddle to product (Å; atoms in order): C3–C4 1.51, 1.90, 3.22; O5–H13 0.96, 1.37, 2.53; C1–H13 2.90, 1.26, 1.09